Computed reactant, transition state and product (electronic energies, gas phase; machine-learned potential, ±4 kJ/mol)

C=C(ON)/C(S)=N/N → C=C([C]N=N)ON.S (loss of hydrogen sulfide)

Reactant (Å):
C -0.58 0.10 -1.74
C -0.08 0.36 -0.53
O 0.53 1.53 -0.14
N 0.55 2.51 -1.19
C -0.13 -0.59 0.60
S -0.41 0.00 2.24
N -0.03 -1.84 0.34
N -0.20 -2.72 1.39
H -1.04 -0.86 -1.89
H -0.50 0.81 -2.54
H 0.09 3.31 -0.77
H 1.54 2.75 -1.25
H -0.03 1.25 1.97
H 0.17 -2.37 2.27
H 0.24 -3.59 1.15

Transition state (Å), 234 kJ/mol above it:
C -0.64 0.01 -1.84
C 0.00 0.33 -0.71
O 0.46 1.57 -0.34
N 0.05 2.58 -1.26
C 0.36 -0.64 0.30
S -0.40 -0.00 2.40
N 0.39 -1.87 0.38
N 0.11 -2.67 1.35
H -0.96 -1.00 -1.98
H -0.81 0.75 -2.60
H -0.52 3.19 -0.70
H 0.91 3.08 -1.44
H 0.84 0.33 2.76
H -0.18 -1.40 2.44
H 0.49 -3.59 1.15

Product (Å), at 177 kJ/mol:
C -0.63 0.06 -1.73
C 0.29 0.37 -0.81
O 1.01 1.54 -0.71
N 0.67 2.45 -1.77
C 0.64 -0.51 0.28
S -1.47 -0.28 3.39
N 0.39 -1.61 0.64
N 0.05 -2.65 1.25
H -1.12 -0.90 -1.67
H -0.88 0.75 -2.53
H 0.29 3.25 -1.27
H 1.58 2.73 -2.11
H -0.29 0.29 3.13
H -1.08 -1.45 2.86
H 0.65 -3.42 0.96

Bond lengths, start to saddle to product (Å; atoms in order): C5–S6 1.78, 2.33, 3.77; N8–H14 1.02, 1.70, 2.30; S6–H14 2.44, 1.41, 1.34


NOC1=C(CO)SC(O)C1 → N[C@]1(CO)S[C@H](O)CC1=O ([1,3] shift of a group)

Reactant (Å):
N -1.37 1.97 -1.10
O -0.60 1.76 0.11
C -0.38 0.42 0.28
C 0.83 -0.06 0.61
C 2.08 0.73 0.78
O 3.20 0.15 0.11
S 0.80 -1.80 0.95
C -0.86 -1.95 0.18
O -0.78 -2.38 -1.16
C -1.50 -0.57 0.31
H -2.06 2.65 -0.80
H -0.72 2.48 -1.69
H 2.37 0.76 1.83
H 1.90 1.75 0.44
H 2.93 -0.04 -0.79
H -1.41 -2.72 0.70
H -0.22 -1.76 -1.64
H -2.02 -0.49 1.27
H -2.23 -0.42 -0.49

Transition state (Å), 84 kJ/mol above it:
N -1.01 1.96 -1.66
O -0.64 1.70 0.36
C -0.45 0.46 0.53
C 0.81 -0.11 0.64
C 2.08 0.68 0.63
O 3.24 -0.13 0.58
S 0.79 -1.82 0.77
C -0.97 -1.88 0.16
O -1.02 -2.09 -1.22
C -1.57 -0.56 0.59
H -1.88 2.45 -1.44
H -0.31 2.70 -1.66
H 2.16 1.26 1.54
H 2.03 1.39 -0.20
H 3.24 -0.63 -0.24
H -1.43 -2.75 0.62
H -0.78 -1.26 -1.66
H -1.94 -0.62 1.61
H -2.39 -0.28 -0.07

Product (Å), at -221 kJ/mol:
N 0.50 0.24 -1.43
O -1.07 1.98 0.54
C -0.86 0.79 0.44
C 0.51 0.23 0.04
C 1.65 1.04 0.66
O 2.91 0.56 0.25
S 0.50 -1.48 0.62
C -1.28 -1.62 0.20
O -1.52 -1.87 -1.15
C -1.88 -0.30 0.67
H 0.48 1.19 -1.78
H 1.33 -0.22 -1.77
H 1.61 0.94 1.75
H 1.50 2.09 0.41
H 3.15 1.00 -0.57
H -1.68 -2.47 0.76
H -1.01 -1.21 -1.65
H -2.08 -0.34 1.75
H -2.81 -0.07 0.16

Bond lengths, start to saddle to product (Å; atoms in order): N1–O2 1.45, 2.07, 3.06; N1–C4 3.45, 3.59, 1.47


C1=C(Cc2ccccc2)C1.C=[N+]([O-])[O-] → O=NC[C@@H]1C[C@@]1([O-])Cc1ccccc1

Reactant (Å):
C -0.55 1.63 -1.42
C -0.58 0.35 -1.56
C -1.61 1.10 -2.35
C -0.16 -1.01 -1.14
C 1.04 -0.98 -0.23
C 2.30 -1.32 -0.69
C 3.41 -1.28 0.16
C 3.25 -0.88 1.48
C 1.98 -0.54 1.95
C 0.88 -0.58 1.10
H -0.20 2.49 -0.88
H -1.48 1.22 -3.43
H -2.64 1.06 -2.01
H 0.05 -1.62 -2.03
H -1.02 -1.44 -0.63
H 2.43 -1.63 -1.72
H 4.39 -1.55 -0.21
H 4.10 -0.85 2.15
H 1.85 -0.23 2.98
H -0.11 -0.31 1.47
C -3.16 1.84 0.96
N -2.63 0.64 1.18
O -2.83 -0.32 0.34
O -1.90 0.43 2.21
H -3.77 1.96 0.08
H -2.97 2.60 1.69

Transition state (Å), 67 kJ/mol above it:
C -1.05 1.43 -0.88
C -1.06 0.11 -1.17
C -1.74 0.97 -2.15
C -0.30 -1.17 -1.08
C 0.92 -1.04 -0.20
C 2.20 -1.20 -0.73
C 3.33 -1.06 0.07
C 3.19 -0.76 1.42
C 1.91 -0.59 1.96
C 0.78 -0.74 1.16
H -0.29 2.17 -0.70
H -1.29 1.17 -3.12
H -2.84 1.02 -2.16
H 0.01 -1.48 -2.08
H -0.95 -1.96 -0.69
H 2.31 -1.42 -1.78
H 4.32 -1.18 -0.35
H 4.06 -0.64 2.05
H 1.79 -0.35 3.00
H -0.21 -0.57 1.58
C -2.43 1.95 0.48
N -2.50 0.79 1.18
O -2.90 -0.22 0.53
O -1.87 0.66 2.29
H -3.23 2.09 -0.22
H -2.08 2.80 1.06

Product (Å), at -164 kJ/mol:
C -0.91 1.52 -1.10
C -1.33 0.03 -1.03
C -1.73 0.90 -2.22
C -0.19 -0.95 -1.30
C 0.66 -1.16 -0.08
C 2.01 -0.80 -0.07
C 2.79 -0.95 1.08
C 2.22 -1.46 2.24
C 0.87 -1.81 2.24
C 0.10 -1.66 1.10
H 0.12 1.78 -1.32
H -1.24 0.80 -3.18
H -2.78 1.15 -2.26
H 0.44 -0.61 -2.13
H -0.66 -1.90 -1.59
H 2.46 -0.40 -0.97
H 3.83 -0.66 1.06
H 2.82 -1.57 3.14
H 0.42 -2.19 3.15
H -0.96 -1.87 1.09
C -1.62 2.38 -0.11
N -0.82 2.96 0.99
O -2.24 -0.34 -0.15
O 0.34 2.62 1.02
H -2.36 1.73 0.39
H -2.16 3.24 -0.52

Bond lengths, start to saddle to product (Å; atoms in order): N22–O23 1.28, 1.27, 3.76; C1–C21 3.54, 2.00, 1.49; C2–O23 3.02, 2.53, 1.32